Computed reactions and their energies (gas phase, no zero-point energy; relative to separate molecules; ±3 kJ/mol)

O=N/C(S)=C/F.[C-]#[N+][SiH3].[C-]#[O+]
* O=N/C(=C/F)SC(=O)/C=N\[SiH3], ΔE = -38 kJ/mol